Computed reactions, easiest found (electronic energies, gas phase; products apart; closed-shell steps only; ±0.8 kcal/mol)

COCCC(C)(C)C(N)CN

| product | reaction energy (kcal/mol) | barrier (kcal/mol) |
|---|---|---|
| COCCC(C)(C)/C=C\N.N | +10.9 | 75.7 |
| C=C(N)C(C)(C)CCOC.N | +8.2 | 76.4 |

C=C(C)OC(C)(N)OCC#N

| product | reaction energy (kcal/mol) | barrier (kcal/mol) |
|---|---|---|
| CC(=N)OCC#N.CC(C)=O | -5.6 | 30.0 |
| C=C(C)OC(C)=N.N#CCO | +12.0 | 41.9 |
| C=C(C)O.CC(=N)OCC#N | +5.4 | 44.5 |
| C=C(N)OCC#N.CC(C)=O | +7.8 | 47.7 |
| C=C(C)OC1(C)NC(=N)CO1 | -7.9 | 70.9 |
| C.C=C(C)OC(=N)OCC#N | +10.1 | 92.6 |